Calculated reaction path (gas phase, no zero-point energy; machine-learned potential, ±0.5 kcal/mol)

CCCC12N=C1N2 → [C-]#[N+]C(=N)CCC

Reactant (Å):
C -0.5 1.1 -1.5
C -0.0 -0.3 -1.1
C -0.5 -0.8 0.2
C 0.0 0.0 1.4
N -0.5 0.2 2.6
C 0.8 -0.3 2.9
N 1.4 0.2 1.6
H -0.1 1.8 -0.7
H -0.1 1.4 -2.5
H -1.6 1.1 -1.5
H 1.1 -0.4 -1.1
H -0.4 -1.0 -1.9
H -1.6 -0.7 0.3
H -0.3 -1.8 0.4
H 2.1 -0.4 1.1

Transition state (Å), 1 kcal/mol above it:
C -0.5 1.1 -1.5
C -0.0 -0.3 -1.1
C -0.5 -0.8 0.2
C 0.1 0.0 1.4
N -0.5 0.2 2.6
C 0.7 -0.3 3.0
N 1.4 0.3 1.6
H -0.1 1.8 -0.7
H -0.1 1.4 -2.5
H -1.5 1.2 -1.5
H 1.1 -0.4 -1.2
H -0.4 -1.0 -1.9
H -1.6 -0.7 0.3
H -0.3 -1.8 0.4
H 2.0 -0.3 1.0

Product (Å), at -52 kcal/mol:
C -0.6 0.9 -1.5
C -0.1 -0.4 -1.1
C -0.3 -0.8 0.4
C 0.6 -0.0 1.3
N 0.3 -0.3 2.7
C -0.0 -0.5 3.8
N 1.6 0.7 1.1
H -0.1 1.7 -0.9
H -0.5 1.1 -2.5
H -1.7 1.0 -1.3
H 1.0 -0.6 -1.4
H -0.6 -1.2 -1.7
H -1.3 -0.6 0.7
H -0.1 -1.8 0.6
H 1.7 0.8 0.1

Bond lengths, start to saddle to product (Å; atoms in order): C4–C6 1.73, 1.77, 2.57; C6–N7 1.52, 1.68, 3.38